Easiest reactions found, calculated (gas phase, no zero-point energy; reactants and products apart; closed-shell steps only)

From CC(S)NS.NN1[C@H]2CC[C@H]21
→ C[C@H](S)NS[C@@H]1CC[C@@H]1NN: activation energy 48.3 ± 2.1 kcal/mol   energy change -36.7 ± 0.8 kcal/mol


From N=C=C1OC(N)C1(Cl)Cl
→ N=C1C(=O)C(Cl)(Cl)C1N: activation energy 32.9 ± 0.6 kcal/mol   energy change -24.4 ± 0.6 kcal/mol  ([1,3] shift of a group)
→ N=C=C(O)C(Cl)(Cl)C=N: activation energy 34.4 ± 0.6 kcal/mol   energy change -8.9 ± 0.6 kcal/mol
→ N=CC(=O)C(Cl)(Cl)C=N: activation energy 34.6 ± 0.6 kcal/mol   energy change -26.3 ± 0.7 kcal/mol
→ N=C=C=C(Cl)Cl.NC=O: activation energy 46.2 ± 0.7 kcal/mol   energy change -0.9 ± 0.7 kcal/mol  (retro-[2+2] cycloaddition)


From C#COPCF.O=C(F)C(=O)F
→ FCPOC1=C[C@]2(F)O[C@]2(F)O1: activation energy 27.0 ± 0.9 kcal/mol   energy change -15.0 ± 0.8 kcal/mol
→ C#COP(CF)OC(F)C(=O)F: activation energy 48.2 ± 0.8 kcal/mol   energy change -24.8 ± 0.8 kcal/mol  (addition)
→ O=C(F)C(=O)/C(=C\F)OPCF: activation energy 49.2 ± 0.8 kcal/mol   energy change -32.8 ± 0.8 kcal/mol
→ C#COP(F)CF.O=CC(=O)F: activation energy 49.8 ± 0.8 kcal/mol   energy change -18.4 ± 0.8 kcal/mol


From CC1=C(O[SiH3])CCC1=O
→ CC1=C(O[SiH3])CC=C1O: activation energy 74.9 ± 0.6 kcal/mol   energy change 17.7 ± 0.6 kcal/mol  ([1,3] hydrogen shift)
→ CC1=CCCC1=O.O=[SiH2]: activation energy 76.0 ± 0.7 kcal/mol   energy change 32.2 ± 0.7 kcal/mol
→ C[C@]12C(=O)C[C@H]1[C@@H]2O[SiH3]: activation energy 82.2 ± 2.1 kcal/mol   energy change 40.6 ± 0.6 kcal/mol
→ C/C=C(/CC=C=O)O[SiH3]: activation energy 82.8 ± 0.6 kcal/mol   energy change 33.2 ± 0.6 kcal/mol
→ C/C=C(/O[SiH3])C(C)=C=O: activation energy 99.4 ± 0.7 kcal/mol   energy change 31.3 ± 0.6 kcal/mol
→ CC1=C(O)CC=C1O[SiH3]: activation energy 100.7 ± 0.7 kcal/mol   energy change 16.8 ± 0.6 kcal/mol  ([1,5] hydrogen shift)
→ CC1=C2O[SiH2]OC2CC1: activation energy 137.4 ± 1.0 kcal/mol   energy change -21.3 ± 0.6 kcal/mol